Calculated reaction path (gas phase, no zero-point energy; machine-learned potential, ±0.7 kcal/mol)

O[C@]1(C#CF)CC[C@@H](F)O1 → O=C(C#CF)CCC(O)F

Reactant (Å):
O -1.733 0.103 -0.784
C -0.348 -0.002 -0.604
C 0.328 -0.349 -1.861
C 0.865 -0.665 -2.882
F 1.445 -0.994 -3.971
C -0.114 -0.978 0.544
C -0.220 -0.049 1.748
C 0.452 1.194 1.211
F 1.823 1.073 1.372
O 0.168 1.251 -0.149
H -1.891 0.767 -1.462
H 0.885 -1.399 0.464
H -0.852 -1.773 0.522
H -1.262 0.169 1.975
H 0.279 -0.416 2.638
H 0.170 2.138 1.670

Transition state (Å), 44.3 kcal/mol above it:
O -1.682 0.157 -0.915
C -0.466 -0.295 -0.766
C 0.302 -0.610 -1.946
C 0.924 -0.914 -2.926
F 1.577 -1.223 -3.972
C -0.089 -1.001 0.514
C -0.320 -0.001 1.641
C 0.290 1.293 1.133
F 1.655 1.248 1.299
O 0.037 1.390 -0.229
H -1.138 1.195 -0.494
H 0.951 -1.317 0.471
H -0.727 -1.879 0.606
H -1.386 0.149 1.801
H 0.139 -0.308 2.578
H -0.071 2.187 1.641

Product (Å), at 0.7 kcal/mol:
O -0.872 0.571 -1.419
C -0.285 -0.436 -1.075
C -0.024 -1.495 -2.034
C 0.195 -2.376 -2.818
F 0.418 -3.296 -3.666
C 0.223 -0.684 0.319
C -0.333 0.229 1.407
C 0.189 1.659 1.402
F 1.571 1.590 1.183
O -0.387 2.493 0.490
H -0.617 1.980 -0.300
H 1.312 -0.606 0.274
H 0.007 -1.726 0.558
H -1.421 0.261 1.367
H -0.055 -0.213 2.364
H 0.075 2.120 2.382

Changing bonds at start, saddle and product (Å; atoms numbered as listed): O1–H11 0.96, 1.24, 1.82; C2–O10 1.43, 1.84, 3.32; O10–H11 2.49, 1.22, 0.97